Easiest calculated reactions found for CCCC(=O)SC, by partner (gas phase, electronic energies; reactants and products apart; closed-shell steps only; machine-learned potential, ±3 kJ/mol)

| partner | products | barrier (kJ/mol) | reaction energy (kJ/mol) |
|---|---|---|---|
| hydrogen chloride | CCCC(=O)Cl.CS | 116 | 30 |
| hydroxylamine | CCCC(=O)NO.CS | 134 | -13 |
| hydrazine | CCCC(O)(NN)SC | 142 | -11 |
| methanethiol | CCCC(O)(SC)SC | 164 | -3 |
| phosphine | CCCC(O)(P)SC | 219 | -4 |
| trimethylphosphine | CCCC(O)(CP(C)C)SC | 349 | -1 |